Addition, calculated (electronic energies, gas phase; relative to separate molecules; closed-shell steps only; ±0.8 kcal/mol)

(barrier, reaction energy; kcal/mol)
- N#CC/C=N/O.NC=C1COC1 → NC(N=C=C/C=N/O)C1COC1: 29.1, -1.4
- CC(=N)CC#N.CSC(=O)CO → CSC(=O)COC(=N)CC(C)=N: 54.6, -6.6
- F/C=C/C1CN1.O=C[SiH3] → F[C@H](C[C@H]1CN1)OC=[SiH2]: 42.3, -2.3
- C/C=C/P.C=C(Br)CNN → C[C@H](C=P)[C@@](C)(Br)CNN: 27.8, -25.6
- CN(O)SC=N.N=CCN(O)Br → CN(O)S/C=N\C(N)CN(O)Br: 40.6, -16.9
- C#CC(O)PS.C/C(F)=C(\C)S → C=C([C@H](O)PS)[C@](C)(F)C(C)=S: 30.3, -39.9
- O=C1C=CSC1.S=C(S)C1CC1 → O=C1CSC(SC(S)=C2CC2)C1: 38.1, 3.7
- CO[Si]1(O)C=C1.O=C1CNSN1 → CO[Si@]1(O)C[C@@H]1N1CC(=O)NS1: 44.4, -17.8
- BCC(=C)C=N.C[C@]12O[C@H]1C2=S → BCC(=C=N)CS[C@H]1[C@@H]2O[C@@]21C: 37.7, -10.8
- C=C1CC(N)=N1.CN1N=CC2=C1C2F → CN1N=C(CC2=N[C@H](N)C2)C2=C1[C@H]2F: 69.0, -18.7
- C=C(C)SNS.N=C(O)C=O → CC(C)(SNS)C(=O)C(=N)O: 54.9, -23.3
- C#CCN1CC1.N[C]C1=CC1O → C=C(CN1CC1)OC1C=C1[C]N: 44.1, -33.5
- CNC=C(C)C.NOC=C=O → CNCC(C)(C)NOC=C=O: 61.6, -21.0
- CC(=N)CC#N.CSC(=O)CO → CSC(O)(CO)/N=C(\C)CC#N: 36.3, -0.5
- C#CC(O)PS.C/C(F)=C(\C)S → C=C(F)[C@](C)(S)/C=C/[C@H](O)PS: 35.9, -34.4